Calculated reactions, lowest barriers found (gas phase, electronic energies; products apart, ions in contact; closed-shell steps only)

**CC[C@@H](N)[C@@H]([SiH3])ON**

| product | reaction energy (kcal/mol) | barrier (kcal/mol) |
|---|---|---|
| CC[C@@H](N)[C@H](N)O[SiH3] | -71.6 ± 0.6 | 39.3 ± 0.6 |
| CCC(N)C=O.N[SiH3] | -47.8 ± 0.6 | 41.1 ± 0.6 |
| CC/C=C(\[SiH3])ON.N | 11.3 ± 0.6 | 65.1 ± 0.6 |
| CC.N=CC([SiH3])ON | 17.2 ± 0.6 | 102.3 ± 0.6 |

---

**C#CN=C=C=NOC1CS1**

| product | reaction energy (kcal/mol) | barrier (kcal/mol) |
|---|---|---|
| C#C/N=C(/C#N)SCC=O | -87.5 ± 0.7 | 13.7 ± 0.7 |
| C#C[N+]#CC#N.O=CC[S-] | -10.8 ± 2.1 | 16.4 ± 2.1 |
| C#CN=C=C=NSCC=O | -35.7 ± 0.7 | 24.2 ± 2.2 |

---

**C=CCNP(C)CN**

| product | reaction energy (kcal/mol) | barrier (kcal/mol) |
|---|---|---|
| CP1CNCCCN1 | -12.2 ± 0.6 | 56.4 ± 0.6 |
| CC1CN1P(C)CN | 6.9 ± 0.6 | 72.9 ± 0.6 |
| C=C.C=NP(C)CN | 23.2 ± 0.6 | 75.9 ± 0.6 |
| C=CCNCP(C)N | -1.2 ± 0.6 | 76.4 ± 0.7 |
| C=CCNPC.C=N | 25.6 ± 0.6 | 84.0 ± 0.6 |
| C[C@@H]1CNP(C)[C@H]1N | -20.9 ± 0.6 | 88.5 ± 0.6 |

---

**C[C@@]1(O)C[C@@H](CO)ON1**

| product | reaction energy (kcal/mol) | barrier (kcal/mol) |
|---|---|---|
| CC(=O)CC(CO)ON | 6.0 ± 0.6 | 39.6 ± 0.6 |
| CC1=NOC(CO)C1.O | 1.1 ± 0.6 | 53.2 ± 0.6 |
| CC(=O)NOC(C)CO | -2.3 ± 0.6 | 81.3 ± 0.6 |
| CC(O)(/C=C/CO)NO | 15.0 ± 0.7 | 84.1 ± 0.6 |
| C.O=C1CC(CO)ON1 | 5.0 ± 0.6 | 88.9 ± 0.7 |
| OC[C@@H]1C[C@@H](O)CNO1 | 5.7 ± 0.6 | 116.2 ± 0.6 |